Calculated relative energies of isomers, eV (gas phase, electronic energies; best shapes found)

| isomer | energy |
|---|---|
| C[SiH2]C1(C)OCC/C1=C\N | 0.00 |
| C/C=C(\C=N)C(C)(O)[SiH2]C | 0.24 ± 0.03 |
| C/C=C(/C=N)C(C)(O)[SiH2]C | 0.25 ± 0.03 |
| C=C/C(=C\N)C(C)(O)[SiH2]C | 0.36 ± 0.03 |
| C[SiH2][C@@]1(C)O[C@H](C)/C1=C\N | 0.69 ± 0.03 |
| C/C=C(/C=[NH2+])C(C)(O)[SiH-]C | 2.40 ± 0.09 |

| isomer | energy |
|---|---|
| O=NC=C(S)S | 0.00 |
| SC1(S)C=NO1 | 0.29 ± 0.02 |
| O=N/C=C(/[S-])[SH2+] | 1.26 ± 0.02 |